Calculated reaction path (electronic energies, gas phase; ±3 kJ/mol)

CC(C)(COCN)OCF → C=N.CC(C)(CO)OCF

24
reactant, positions in Å
C -1.53 1.49 -0.75
C -0.99 0.42 0.17
C -0.65 1.00 1.53
C 0.22 -0.27 -0.45
O 1.22 0.70 -0.65
C 2.37 0.18 -1.32
N 3.19 -0.73 -0.58
O -2.08 -0.53 0.27
C -1.89 -1.67 0.99
F -1.26 -2.65 0.22
H -1.83 1.05 -1.70
H -0.76 2.24 -0.94
H -2.40 1.97 -0.30
H -1.55 1.43 1.99
H -0.24 0.25 2.21
H 0.10 1.78 1.41
H -0.07 -0.72 -1.40
H 0.57 -1.06 0.21
H 2.04 -0.32 -2.24
H 2.95 1.06 -1.57
H 2.72 -1.61 -0.39
H 3.48 -0.33 0.30
H -2.87 -2.07 1.24
H -1.28 -1.53 1.87

24
transition state, 250 kJ/mol above the reactant
C -1.43 1.57 -0.35
C -1.01 0.26 0.30
C -0.63 0.49 1.76
C 0.15 -0.36 -0.48
O 1.27 0.51 -0.46
C 2.68 0.17 -1.59
N 3.50 0.03 -0.53
O -2.18 -0.58 0.20
C -2.10 -1.87 0.62
F -1.57 -2.69 -0.37
H -1.76 1.38 -1.37
H -0.60 2.27 -0.35
H -2.26 2.00 0.21
H -1.49 0.88 2.31
H -0.29 -0.43 2.24
H 0.18 1.21 1.82
H -0.17 -0.52 -1.51
H 0.42 -1.33 -0.05
H 2.26 -0.72 -2.02
H 2.72 1.04 -2.24
H 2.33 0.13 0.06
H 4.01 0.89 -0.36
H -3.11 -2.22 0.81
H -1.46 -2.00 1.49

24
product, 49 kJ/mol relative to the reactant
C -1.79 1.67 0.10
C -1.12 0.40 0.59
C -0.91 0.44 2.09
C 0.20 0.18 -0.14
O 1.05 1.27 0.12
C 2.97 -0.56 -2.31
N 3.30 0.21 -1.36
O -2.05 -0.65 0.22
C -1.67 -1.95 0.42
F -0.95 -2.43 -0.67
H -1.96 1.61 -0.97
H -1.15 2.52 0.31
H -2.74 1.79 0.61
H -1.87 0.57 2.59
H -0.44 -0.47 2.47
H -0.26 1.27 2.34
H -0.01 0.08 -1.21
H 0.66 -0.76 0.19
H 1.91 -0.73 -2.50
H 3.68 -1.07 -2.96
H 1.90 1.07 -0.29
H 4.31 0.29 -1.28
H -2.58 -2.55 0.48
H -1.04 -2.08 1.29

Changing bonds at start, saddle and product (Å; atoms numbered as listed): O5–C6 1.42, 1.83, 3.60; N7–H21 1.01, 1.32, 1.96; O5–H21 2.76, 1.24, 0.97


C=[N+]([O-])[O-].FC(F)CBr → C=[N+]([O-])OCC(F)F.[Br-] (substitution at carbon)

14
reactant, positions in Å
C 0.78 1.45 0.27
Br 1.48 3.23 0.68
C 1.86 0.48 -0.07
F 2.56 0.90 -1.17
F 2.78 0.38 0.93
H 0.10 1.55 -0.57
H 0.23 1.09 1.14
H 1.41 -0.49 -0.27
C -2.52 -1.71 -0.25
N -1.34 -1.15 -0.13
O -0.70 -0.74 -1.18
O -0.80 -0.98 1.02
H -3.01 -2.03 0.66
H -2.92 -1.83 -1.24

14
transition state, 81 kJ/mol above the reactant
C 0.49 0.97 0.53
Br 1.44 3.21 0.87
C 1.74 0.24 0.13
F 2.43 0.86 -0.86
F 2.59 0.12 1.20
H -0.12 1.41 -0.24
H 0.24 1.06 1.57
H 1.50 -0.76 -0.22
C -2.38 -1.46 -0.54
N -1.19 -0.90 -0.56
O -0.56 -0.62 -1.61
O -0.63 -0.62 0.62
H -2.83 -1.63 0.42
H -2.80 -1.73 -1.49

14
product, -51 kJ/mol relative to the reactant
C 0.83 0.33 0.28
Br -1.41 3.00 1.14
C 1.87 -0.43 -0.50
F 2.76 0.46 -1.02
F 2.58 -1.25 0.33
H 0.36 1.11 -0.32
H 1.30 0.81 1.14
H 1.46 -1.04 -1.30
C -2.28 -0.18 0.12
N -1.17 -0.78 -0.14
O -0.86 -1.54 -1.09
O -0.16 -0.54 0.83
H -2.29 0.55 0.92
H -3.08 -0.36 -0.57

Changing bonds at start, saddle and product (Å; atoms numbered as listed): C1–Br2 1.95, 2.46, 3.59; C1–O12 2.99, 1.94, 1.43


C[C@H]1C(=O)C[C@@H]1N → C/C=C(/O)CC=N

16
reactant, positions in Å
C 0.80 -0.91 1.60
C 0.42 0.12 0.56
C 1.38 0.37 -0.60
O 2.58 0.37 -0.69
C 0.24 0.45 -1.61
C -0.66 -0.19 -0.53
N -2.00 0.33 -0.44
H 1.01 -1.87 1.12
H 1.69 -0.60 2.13
H -0.00 -1.05 2.32
H 0.18 1.09 1.02
H 0.37 -0.05 -2.56
H -0.04 1.49 -1.79
H -0.72 -1.27 -0.68
H -2.51 -0.10 0.32
H -1.98 1.33 -0.26

16
transition state, 135 kJ/mol above the reactant
C 0.92 -1.60 1.05
C 0.81 -0.10 1.04
C 0.86 0.75 -0.08
O 0.93 2.00 -0.06
C 0.26 0.10 -1.34
C -1.04 0.12 -0.64
N -1.71 1.28 -0.60
H 0.66 -2.06 0.09
H 1.93 -1.91 1.30
H 0.26 -2.02 1.81
H 0.98 0.39 1.99
H 0.60 -0.89 -1.59
H 0.32 0.78 -2.19
H -1.51 -0.77 -0.25
H -2.43 1.37 0.09
H -1.10 2.09 -0.70

16
product, 13 kJ/mol relative to the reactant
C 1.63 -1.54 1.03
C 1.27 -0.09 1.06
C 0.49 0.56 0.19
O 0.32 1.91 0.33
C -0.22 -0.03 -1.00
C -1.70 0.23 -0.93
N -2.12 1.43 -0.96
H 1.18 -2.08 0.21
H 2.71 -1.67 0.95
H 1.32 -2.04 1.96
H 1.70 0.51 1.85
H -0.02 -1.10 -1.07
H 0.17 0.45 -1.90
H -2.36 -0.63 -0.82
H -3.13 1.47 -0.86
H -0.49 2.16 -0.14

Bond lengths, start to saddle to product (Å; atoms in order): C2–C6 1.56, 2.51, 3.58; N7–H16 1.01, 1.02, 1.97; O4–H16 4.68, 2.13, 0.97